Isomers, calculated energies in kcal/mol (gas phase, electronic energies; best shapes found; machine-learned potential, ±0.5 kcal/mol)

CC1=C(N)C(C)NCO1  0.0
C=N[C@H](C)[C@@H](N)C(C)=O  2.1
C=N[C@H](C)[C@H](N)C(C)=O  2.8
C/C=C(/N)C(C)OC=N  3.2
C=NC(C)/C(N)=C(/C)O  10.2

---

C=C/C=C(/C)C(=O)OC  0.0
COC1=C(C)C=CCO1  16.9
COC/C=C\C(C)=C=O  30.1

---

N=C(O)CS  0.0
O/N=C\CS  41.1
[O-]/[NH+]=C\CS  49.7
ONC1CS1  51.1

---

CS(=O)C/C(CN)=N/O  0.0
C[S+](O)/C=C(\CN)[N-]O  19.3
C[S+](O)/C=C(/CN)[N-]O  23.0
[CH2-][S+](O)C/C(CN)=N/O  29.4

---

CC([SiH3])([SiH3])C#N  0.0
CC([SiH3])=C=N[SiH3]  5.8
CC#CN([SiH3])[SiH3]  10.0
CC(=[SiH2])/C=N/[SiH3]  23.4
CC([SiH3])C#[N+][SiH2-]  32.8

---

C=CCCC(=N)O  0.0
C1=NOCCCC1  37.8
C=CCC/C=N\O  41.3
C=CCN(O)C=C  57.8
C=CCC[C]NO  82.4